Computed reactions, easiest found (gas phase, no zero-point energy; products apart; ±0.7 kcal/mol)

Start: COC(=O)C(O)C(=O)CN
1. CO[C@]1(O)NCC(=O)[C@@H]1O; activation energy 44.7 kcal/mol; reaction energy 8.4 kcal/mol
2. CO.O=C1CNC(=O)C1O; activation energy 47.6 kcal/mol; reaction energy 10.6 kcal/mol
3. COC(=O)/C(O)=C(\O)CN; activation energy 64.7 kcal/mol; reaction energy 0.5 kcal/mol
4. COC(=O)C(O)/C(O)=C\N; activation energy 68.9 kcal/mol; reaction energy 8.8 kcal/mol
5. COC(=O)C=O.NCC=O; activation energy 105.6 kcal/mol; reaction energy 25.6 kcal/mol